Easiest computed reactions found for C=C/C=C/B(O)O, by partner (gas phase, electronic energies; relative to separate molecules; closed-shell steps only; from a machine-learned potential, ±0.7 kcal/mol)

| partner | products | barrier (kcal/mol) | reaction energy (kcal/mol) |
|---|---|---|---|
| phenol | OB(O)[C@@H]1C=CC[C@H]2C=CC(O)=C[C@H]21 | 37.4 | -3.5 |
| phosphine | C/C=C\C(P)B(O)O | 33.4 | -22.5 |
| acetic acid | C=C(O)OC(C)/C=C/B(O)O | 49.0 | 13.2 |
| dimethylamine | C=CC(CNC)CB(O)O | 83.9 | -18.1 |
| formic acid | OB(O)[C@@H]1C=CCO[C@H]1O | 36.3 | -8.6 |
| ozone | C=C[C@@H]1OOO[C@H]1B(O)O | 3.2 | -53.0 |